[1,3] hydrogen shift, calculated (electronic energies, gas phase; closed-shell steps only)

(barrier; eV)
CC(C)CC(=O)COO | CC(C)/C=C(\O)COO | 3.29 ± 0.02
CC(=O)CC(F)F | C/C(O)=C\C(F)F | 2.84 ± 0.02
CC(=O)CCF | C/C(O)=C\CF | 2.87 ± 0.02
C=CC(=S)CS/N=C(\C)N | C=C/C(S)=C\S/N=C(\C)N | 2.33 ± 0.03
O=C(Cc1ccncc1)CC(F)F | O/C(=C/C(F)F)Cc1ccncc1 | 2.86 ± 0.04
COC(=O)CC(=O)CF | COC(=O)/C=C(\O)CF | 2.71 ± 0.03
CC(C)(C)CC(=O)CP(=O)(O)O | CC(C)(C)C/C(O)=C/P(=O)(O)O | 2.83 ± 0.04
C#CCCC(=O)COC | C#CC/C=C(\O)COC | 3.22 ± 0.02
CC(=O)CC(=O)CC(C)C | CC(=O)/C=C(\O)CC(C)C | 2.62 ± 0.02
O=C(CCO)CC(=O)OO | O=C(C/C(O)=C/CO)OO | 3.16 ± 0.02
CS[C@@H]1N=C(C)[Si@@](C)(S)N1 | CS[C@@H]1N=C(C)[Si@@](C)([S-])[NH2+]1 | 1.27 ± 0.03
CN1C(O)=CC1N | C[NH+]1C([O-])=CC1N | 2.18 ± 0.02
N#CCC(=O)CC(=O)OO | N#CC/C(O)=C\C(=O)OO | 2.67 ± 0.03
O=C(Cc1ccncc1)Cc1cccs1 | O/C(=C/c1ccncc1)Cc1cccs1 | 2.84 ± 0.05
O=C(Cl)C1CCC1 | OC(Cl)=C1CCC1 | 3.47 ± 0.02
CC(=O)CS | C=C(O)CS | 3.04 ± 0.02
CCC(S)(CBr)NN | CCC(S)([CH-]Br)[NH2+]N | 3.07 ± 0.03
COCC(=O)CC1CC1 | CO/C=C(/O)CC1CC1 | 3.00 ± 0.02
O=NOCC(=O)CS | O=NOC/C(O)=C\S | 2.88 ± 0.03
C[Si](C)(C)CC(=O)CCCO | C[Si](C)(C)C/C(O)=C/CCO | 3.14 ± 0.03
OCS/C(O)=C/Cl | O=C(CCl)SCO | 2.66 ± 0.02
COCC(=O)CS(C)=O | COC/C(O)=C/S(C)=O | 2.87 ± 0.03
O=C1[C@@H]2C[C@]12F | OC1=C2CC12F | 3.48 ± 0.02
C=C(C)CC(=O)CC(F)(F)F | C=C(C)/C=C(\O)CC(F)(F)F | 3.20 ± 0.03
NCC(=O)CON=O | NC/C(O)=C\ON=O | 2.95 ± 0.02